Lowest calculated barriers found (gas phase, no zero-point energy; ±0.7 kcal/mol)

reaction, barrier, reaction energy (kcal/mol)
CN(C)/C=C(/[O-])C(=[NH2+])Br>>CN(C)/C=C(/O)C(=N)Br,5,-17
CN(C)/C=C(/[O-])C(=[NH2+])Br>>CN(C)[C]/C(O)=C(/N)Br,37,13
CN(C)/C=C(/[O-])C(=[NH2+])Br>>C/N=C/C(=O)C(C)(N)Br,53,-36